Loss of hydrogen fluoride: 10 computed examples (electronic energies, gas phase; closed-shell steps only; machine-learned potential)

(barrier; kJ/mol)
O/C(F)=C1\S[C@H]2C[C@@H]1C2 → F.O=C=C1S[C@H]2C[C@@H]1C2: 209 ± 3
CP[C@@H](F)C[C@@H](C)F → C/P=C\CC(C)F.F: 246 ± 2
CCC(Cl)C(F)F → CC/C(Cl)=C/F.F: 307 ± 2
FC(F)(F)CCCCl → F.FC(F)=CCCCl: 315 ± 2
FC(F)(F)CCC(Cl)Oc1ccccc1 → F.FC(F)=CCC(Cl)Oc1ccccc1: 323 ± 4
OCCCC(Cl)C(F)(F)F → F.OCCCC(Cl)=C(F)F: 328 ± 3
CN=C(F)F → C=N[C]F.F: 376 ± 1
FCCC(F)Cl → F.FC1(Cl)CC1: 408 ± 2
FC(F)CCCCl → F.F[C@@H]1CC[C@H]1Cl: 416 ± 2
FC(F)(F)CCC(Cl)Br → F.FC1(F)C[C@@H]1[C@H](Cl)Br: 423 ± 3